Computed reactions, easiest found (gas phase, no zero-point energy; relative to separate molecules; products apart, ions in contact; closed-shell steps only; ±0.6 kcal/mol)

Reactions of FC1=[O+]C[BH-]1Cl
- FC1(BCl)CO1: Ea = 15 kcal/mol   energy change -2 kcal/mol
- FC1OCB1Cl: Ea = 15 kcal/mol   energy change -5 kcal/mol
- O=C(F)CBCl: Ea = 23 kcal/mol   energy change -43 kcal/mol

* * *

Reactions of C=C1C=CON1.CN[C@@H]1O[C@@H]1C
- CN[C@H](Cc1ccon1)[C@@H](C)O: Ea = 11 kcal/mol   energy change -62 kcal/mol

* * *

Reactions of CC(C)(F)C#N.NC(O)CO
- CC(C)(F)C(=N)OC(N)CO: Ea = 52 kcal/mol   energy change -12 kcal/mol
- CC(C)(F)C(=N)OCC(N)O: Ea = 53 kcal/mol   energy change -14 kcal/mol

* * *

Reactions of O=C1CCC(CF)N1
- OC1=NC(CF)CC1: Ea = 52 kcal/mol   energy change 11 kcal/mol
- O=C1CCC(F)CN1: Ea = 77 kcal/mol   energy change -1 kcal/mol
- OC1=CCC(CF)N1: Ea = 78 kcal/mol   energy change 27 kcal/mol
- NC(CF)CC=C=O: Ea = 85 kcal/mol   energy change 36 kcal/mol
- NC(=O)CC/C=C\F: Ea = 91 kcal/mol   energy change 14 kcal/mol
- N=C(CF)CCC=O: Ea = 95 kcal/mol   energy change 29 kcal/mol
- CCC(=O)/N=C\CF: Ea = 115 kcal/mol   energy change 27 kcal/mol

* * *

Reactions of C/N=C/CC=O.CNCC(N)=S
- C=N[C@@H](CC=O)[C@@](N)(S)CNC: Ea = 40 kcal/mol   energy change -4 kcal/mol
- CNCC(=N)SN(C)CCC=O: Ea = 85 kcal/mol   energy change 3 kcal/mol

* * *

Reactions of C[O+](CC1CC1)C(C)(C)C
- C.CC(C)(C)/[O+]=C/C1CC1: Ea = 70 kcal/mol   energy change -10 kcal/mol

* * *

Reactions of NCO/C=C\S
- C=N.O=CCS: Ea = 38 kcal/mol   energy change 12 kcal/mol
- NC[SH+]/C=C\[O-]: Ea = 43 kcal/mol   energy change 22 kcal/mol

* * *

Reactions of CC(Br)=C=O.CC(O)(F)ON
- C[C@@H](Br)C(=O)O[C@](C)(F)ON: Ea = 37 kcal/mol   energy change -33 kcal/mol